Calculated barriers (gas phase, no zero-point energy; from a machine-learned potential)

CC(C)[C@@H:1]1[O:2][C@@H:3]1c1ccccc1 → CC(C)[C:1](=[O:2])[CH2:3]c1ccccc1 (rearrangement): broken C1–H4, O2–C3; formed C3–H4; barrier 52.9 ± 2.1 kcal/mol

CC(C)[C@@H:1]1[O:2][C@@H:3]1c1ccccc1 → CC(C)[CH2:1][C:3](c1ccccc1)=[O:2] (rearrangement): broken C1–O2, C3–H4; formed C1–H4; barrier 65.4 ± 2.1 kcal/mol


C[N:3](C(Cl)=[O:4])[CH2:2]N=[CH2:1] → C/[N:3]=C(\Cl)[O:4][CH2:1]N=[CH2:2] ([3,3] sigmatropic shift): broken C2–N3; formed C1–O4; barrier 44.1 ± 0.6 kcal/mol

C[N:3](C(Cl)=[O:4])[CH2:2]N=[CH2:1] → C/[N:3]=C(/Cl)[O:4][CH2:1]N=[CH2:2] ([3,3] sigmatropic shift): broken C2–N3; formed C1–O4; barrier 54.1 ± 0.6 kcal/mol

O=C(Cl)[N:3]([CH2:2]N=[CH2:1])[CH3:4] → N([CH3:1])=[CH2:2].O=C(Cl)[N:3]=[CH2:4] (fragmentation): broken C2–N3, C4–H5; formed C1–H5; barrier 57.3 ± 0.6 kcal/mol

C=[N:1]C[N:2](C(=O)Cl)[CH3:3] → C=[N+:1](C/[N:2]=C(\[O-])Cl)[CH3:3] ([1,3] shift of a group): broken N2–C3; formed N1–C3; barrier 76.9 ± 0.6 kcal/mol

C=NC[N:1]([CH3:2])[C:3](=O)[Cl:4] → C=NC[N:1]=[C:3]=O.[CH3:2][Cl:4] (loss of chloromethane): broken N1–C2, C3–Cl4; formed C2–Cl4; barrier 88.4 ± 0.6 kcal/mol

C[N:3](C(Cl)=[O:4])[CH2:2]N=[CH2:1] → C[NH+:3]1[C-](Cl)[O:4][CH2:1]N=[CH:2]1 (rearrangement): broken C2–H5; formed C1–O4, N3–H5; barrier 97.7 ± 0.6 kcal/mol